Calculated relative energies of isomers, kJ/mol (gas phase, electronic energies; best shapes found; machine-learned potential, ±3 kJ/mol)

isomer,energy
CC(O)(F)SCOC=O,0
C[C@]1(F)O[C@H](O)OCS1,30
CC(F)(OC=O)SCO,45

---

isomer,energy
C[C@H]1CN(C)C(=S)[C@@H](F)N1,0
CN1C[C@@H]2C[C@@]1(S)[C@@H](F)N2,52
C=CCN(C)C(=S)C(N)F,76
CC1CN(C)C(S)=C(F)N1,80
C=C(C)NC(F)/C(S)=N/C,83
C/N=C/[C@H](C)N[C@H](F)C=S,133
CC(=N)CN(C)/C(S)=C\F,145
C[C@H]1CN(C)[C@]2(S)[C@@H](F)N12,162
C[C@H]1[CH-]N(C)C(=S)[C@@H](F)[NH2+]1,269

---

isomer,energy
C[C@]1(O)S[C@H]2CC(=N)[C@]1(Cl)C2,0
C[C@](O)(S)[C@@]1(Cl)CC=CC1=N,39
C[C@@]1(S)O[C@@H]2CC[C@@]1(Cl)C2=N,65
C=CC[C@@](Cl)(C#N)[C@@](C)(O)S,95

---

isomer,energy
C[C@]1(O)CO[C@H](Cl)N1,0
C[C@]1(O)CO[C@@H](Cl)N1,11
CC(O)(CO)/N=C/Cl,37

---

isomer,energy
CO/C(C#N)=C1\NCO1,0
C=[NH+]C([O-])=C=C=NOC,260
CON=C=C=C1NCO1,267

---

isomer,energy
NNC(N)(CF)CF,0
N[N-]C([NH3+])(CF)CF,210
NNC([NH3+])([CH-]F)CF,276

---

isomer,energy
O=CC1=NOC1=O,0
O=C=C(C=O)N=O,29
O=C=C=NOC=O,72
O=C=C=CON=O,155

---

isomer,energy
CC1CCOC(=O)NC1,0
O=C1CC(CCO)CN1,7
NCC1CCOC(=O)C1,29
C=CC(CN)CC(=O)O,49
NCC1C=C(O)OCC1,103
NCC(CC=O)CC=O,111
NCC(C=C=O)CCO,148

---

isomer,energy
CO/C(CC(C)C)=P/C,0
CO/C(CC(C)C)=P\C,17
CO[C@@]1(PC)C[C@@H](C)C1,38

---

isomer,energy
C=N/C(CC)=N\C,0
CCC1=NCN1C,26
C/N=C1\C(C)N1C,100